Calculated reactions, lowest barriers found (electronic energies, gas phase; relative to separate molecules; products apart, ions in contact; from a machine-learned potential)

# C[C@@H]1N2CS[C@@]12O

| product | barrier (kJ/mol) | reaction energy (kJ/mol) |
|---|---|---|
| C=NC(C)C(O)=S | 76 ± 2 | -106 ± 2 |
| CC1C(=O)N1CS | 175 ± 2 | -23 ± 2 |
| CC1NCSC1=O | 196 ± 2 | -191 ± 2 |


# CN(S)CCS.N=C1C=C1

| product | barrier (kJ/mol) | reaction energy (kJ/mol) |
|---|---|---|
| C[N+](=S)CCS.[NH-]C1=CC1 | 118 ± 9 | +103 ± 9 |


# CON[C@@H]1C[C@@H]1N

| product | barrier (kJ/mol) | reaction energy (kJ/mol) |
|---|---|---|
| CO.N=CCC=N | 153 ± 2 | -124 ± 2 |
| CO/N=C/C(C)N | 359 ± 2 | -89 ± 2 |


# COCO[C@@H](CN)[C@@H](O)F

| product | barrier (kJ/mol) | reaction energy (kJ/mol) |
|---|---|---|
| COCO/C(=C\O)CN.F | 207 ± 3 | +83 ± 3 |
| COCOC(C=O)CN.F | 208 ± 3 | +62 ± 3 |
| COCO[C-](C[NH3+])C(O)F | 284 ± 3 | +242 ± 3 |
| COCOCCN.O=CF | 393 ± 3 | +41 ± 3 |


# COC(=C=N)CO

| product | barrier (kJ/mol) | reaction energy (kJ/mol) |
|---|---|---|
| C=O.COC#CN | 196 ± 2 | +156 ± 2 |
| C=C(C#N)OC.O | 218 ± 2 | -84 ± 2 |
| C=O.NC#CCO | 232 ± 2 | +78 ± 2 |
| COC1(CO)C=N1 | 266 ± 2 | +36 ± 2 |
| COC1COC1=N | 309 ± 2 | -66 ± 2 |
| C=O.C[OH+]C#C[NH-] | 323 ± 2 | +384 ± 2 |
| CO.N=C=C=CO | 344 ± 2 | +72 ± 2 |


# CN/C(C)=C(\C=S)NN

| product | barrier (kJ/mol) | reaction energy (kJ/mol) |
|---|---|---|
| C/N=C(C)/C(=C\S)NN | 43 ± 3 | +37 ± 3 |
| C=C(NC)/C(=C/[S-])N[NH3+] | 168 ± 3 | +125 ± 3 |


# C/C(=N\C(F)=C=O)C(Cl)SN

| product | barrier (kJ/mol) | reaction energy (kJ/mol) |
|---|---|---|
| C=C(/N=C(/F)C=O)C(Cl)SN | 109 ± 3 | -44 ± 3 |


# NC1=C=NNC1=O

| product | barrier (kJ/mol) | reaction energy (kJ/mol) |
|---|---|---|
| N#CC(=N)C(=N)O | 16 ± 9 | -264 ± 9 |
| N=C1C=NNC1=O | 127 ± 9 | -228 ± 9 |